Calculated reactions (gas phase, no zero-point energy; closed-shell steps only; machine-learned potential)

{"reactant": "C=C[C@@H](N)CC[C@@H](C)N", "reactions_kj_mol": [{"product": "C=CC(N)C/C=C/C.N", "barrier": 306, "error": 3, "type": "loss of ammonia"}, {"product": "C.C=CC(N)CCC=N", "barrier": 366, "error": 9, "type": "loss of methane"}, {"product": "C=CC(N)CC.CC=N", "barrier": 438, "error": 3}, {"product": "C=C.CC(N)CCC=N", "barrier": 440, "error": 3, "type": "loss of ethylene"}, {"product": "C.C=CC(N)C/C=C/N", "barrier": 452, "error": 3, "type": "loss of methane"}]}
{"reactant": "CCC(N=O)C(=N)O", "reactions_kj_mol": [{"product": "CC/C=N\\O.N=C=O", "barrier": 147, "error": 2, "type": "loss of isocyanic acid"}, {"product": "CC/C=[NH+]\\[O-].N=C=O", "barrier": 147, "error": 2, "type": "loss of isocyanic acid"}, {"product": "CC/C=[NH+]/[O-].N=C=O", "barrier": 154, "error": 2, "type": "loss of isocyanic acid"}, {"product": "CCC(N=O)C(N)=O", "barrier": 155, "error": 2, "type": "[1,3] hydrogen shift"}, {"product": "CC/C(N=O)=C(/N)O", "barrier": 241, "error": 2, "type": "[1,3] hydrogen shift"}, {"product": "CCC1=NOC1(N)O", "barrier": 246, "error": 2}, {"product": "CC/C(=N/O)C(=N)O", "barrier": 273, "error": 2, "type": "[1,3] hydrogen shift"}]}